Calculated barriers (electronic energies, gas phase; relative to separate molecules; closed-shell steps only; from a machine-learned potential, ±0.6 kcal/mol)

reaction, barrier (kcal/mol)
C#[N+][O-].N=CC1CO1>>C#N.[O-]/[NH+]=C/C1CO1  56
C#[N+][O-].N=CC1CO1>>N=CC1CON=CO1  58